Computed reactions, easiest found (gas phase, electronic energies; reactants and products apart; closed-shell steps only; machine-learned potential)

Reactant: CC1OCC(CN)=CC1=O
Product: C[C@H]1OC[C@H](C=N)CC1=O
Barrier: 52.2 ± 0.8 kcal/mol
Reaction energy: -0.5 ± 0.7 kcal/mol

Reactant: CC1OCC(CN)=CC1=O
Product: NC[C@]12CO[C@H](C1)C(=O)C2
Barrier: 104.0 ± 0.8 kcal/mol
Reaction energy: -3.0 ± 0.7 kcal/mol

Reactant: CC1OCC(CN)=CC1=O
Product: CCO/C=C(\C=C=O)CN
Barrier: 109.8 ± 0.7 kcal/mol
Reaction energy: +22.3 ± 0.7 kcal/mol

Reactant: CC(S)(CCF)[SiH2]CP
Product: C[C@]1(CCF)S[Si@@H]1CP.[H][H]
Barrier: 56.7 ± 0.7 kcal/mol
Reaction energy: +12.7 ± 0.6 kcal/mol

Reactant: CC(S)(CCF)[SiH2]CP
Product: C[C@H](CCF)[Si@H](S)CP
Barrier: 61.2 ± 0.7 kcal/mol
Reaction energy: -25.6 ± 0.6 kcal/mol

Reactant: CC(S)(CCF)[SiH2]CP
Product: C=CC(C)(S)[SiH2]CP.F
Barrier: 62.0 ± 0.7 kcal/mol
Reaction energy: +11.3 ± 0.6 kcal/mol

Reactant: CC(S)(CCF)[SiH2]CP
Product: C/C(=C\CF)[SiH2]CP.S
Barrier: 67.8 ± 0.6 kcal/mol
Reaction energy: +20.8 ± 0.6 kcal/mol

Reactant: CC(S)(CCF)[SiH2]CP
Product: C/C(CCF)=[SiH]/CP.S
Barrier: 71.5 ± 2.1 kcal/mol
Reaction energy: +39.2 ± 0.6 kcal/mol

Reactant: CC(S)(CCF)[SiH2]CP
Product: C=P.CC([SiH3])(S)CCF
Barrier: 72.0 ± 0.6 kcal/mol
Reaction energy: +35.2 ± 0.6 kcal/mol

Reactant: CC(S)(CCF)[SiH2]CP
Product: CC(=S)CCF.[SiH3]CP
Barrier: 76.9 ± 0.6 kcal/mol
Reaction energy: +25.1 ± 0.6 kcal/mol

Reactant: CC(S)(CCF)[SiH2]CP
Product: FCCC(CS)[SiH2]CP
Barrier: 88.3 ± 0.6 kcal/mol
Reaction energy: +2.5 ± 0.6 kcal/mol

Reactant: C=C/C(=C(/C)F)C(C)C
Product: CC(C)C1=CCC1(C)F
Barrier: 48.6 ± 0.6 kcal/mol
Reaction energy: +2.2 ± 0.6 kcal/mol

Reactant: C=C/C(=C(/C)F)C(C)C
Product: C=C(F)/C(=C\C)C(C)C
Barrier: 64.4 ± 0.6 kcal/mol
Reaction energy: +0.5 ± 0.6 kcal/mol

Reactant: CON1C=NC(Br)=C1.CSN1C=C(C=N)S1
Product: CON1[C@H]2C(Br)=N[C@@H]1N[C@@H]2C1=CN(SC)S1
Barrier: 21.4 ± 1.1 kcal/mol
Reaction energy: -8.0 ± 1.2 kcal/mol

Reactant: CON1C=NC(Br)=C1.CSN1C=C(C=N)S1
Product: CON1CN=C(Br)C1CSN1C=C(C=N)S1
Barrier: 59.1 ± 2.3 kcal/mol
Reaction energy: 0.0 ± 1.1 kcal/mol

Reactant: CC(=C=CCBr)CS
Product: CC1(/C=C/CBr)CS1
Barrier: 34.8 ± 0.6 kcal/mol
Reaction energy: -16.0 ± 0.6 kcal/mol

Reactant: CC(=C=CCBr)CS
Product: CC1(/C=C\CBr)CS1
Barrier: 35.0 ± 0.6 kcal/mol
Reaction energy: -13.0 ± 0.6 kcal/mol

Reactant: CC(=C=CCBr)CS
Product: C=S.CC#CCCBr
Barrier: 41.8 ± 0.6 kcal/mol
Reaction energy: +26.9 ± 0.6 kcal/mol

Reactant: CC(=C=CCBr)CS
Product: Br.C=C=C=C(C)CS
Barrier: 56.7 ± 2.1 kcal/mol
Reaction energy: +27.0 ± 0.6 kcal/mol

Reactant: CC(=C=CCBr)CS
Product: CC1=C(CCBr)SC1
Barrier: 58.2 ± 2.1 kcal/mol
Reaction energy: -15.7 ± 0.6 kcal/mol

Reactant: C/C=C(/F)C(=O)C(C)(C)C
Product: C=C/C(F)=C(\O)C(C)(C)C
Barrier: 35.4 ± 0.7 kcal/mol
Reaction energy: +12.6 ± 0.7 kcal/mol

Reactant: CC1=CCC1C
Product: C=C/C(C)=C/C
Barrier: 35.2 ± 0.3 kcal/mol
Reaction energy: -9.1 ± 0.2 kcal/mol

Reactant: CC1=CCC1C
Product: C=C=CCCC
Barrier: 78.5 ± 2.0 kcal/mol
Reaction energy: +7.8 ± 0.2 kcal/mol

Reactant: N=CCO/C=C(\Cl)CS
Product: C=CNC(Cl)(C=O)CS
Barrier: 40.0 ± 0.7 kcal/mol
Reaction energy: -15.3 ± 0.6 kcal/mol

Reactant: N=CCO/C=C(\Cl)CS
Product: N=CC/[O+]=C/C(Cl)C[S-]
Barrier: 59.7 ± 2.1 kcal/mol
Reaction energy: +50.8 ± 2.1 kcal/mol

Reactant: N=CCO/C=C(\Cl)CS
Product: N=CCOCC1(Cl)CS1
Barrier: 61.6 ± 2.1 kcal/mol
Reaction energy: -0.1 ± 0.6 kcal/mol

Reactant: N=CCO/C=C(\Cl)CS
Product: C=C=N.O=CC(Cl)CS
Barrier: 63.2 ± 0.6 kcal/mol
Reaction energy: +9.3 ± 0.6 kcal/mol

Reactant: N=CCO/C=C(\Cl)CS
Product: Cl.N=CCOC=C=CS
Barrier: 80.1 ± 0.7 kcal/mol
Reaction energy: +33.6 ± 0.6 kcal/mol

Reactant: FC1=COC1.O=C=C(Cl)C=S
Product: O=C1[C@@](Cl)(C=S)[C@H]2OC[C@@]12F
Barrier: 15.8 ± 0.8 kcal/mol
Reaction energy: -31.0 ± 0.8 kcal/mol

Reactant: FC1=COC1.O=C=C(Cl)C=S
Product: O/C(=C(/Cl)C=S)C1OC=C1F
Barrier: 21.8 ± 0.8 kcal/mol
Reaction energy: -27.8 ± 0.8 kcal/mol

Reactant: CN(C#N)C1=C(O)OCO1
Product: CN(C#N)C(=C=O)OCO
Barrier: 57.0 ± 0.7 kcal/mol
Reaction energy: +11.1 ± 0.7 kcal/mol

Reactant: CN(C#N)C1=C(O)OCO1
Product: CN([C]C(O)OC=O)C#N
Barrier: 71.1 ± 0.7 kcal/mol
Reaction energy: +17.9 ± 0.7 kcal/mol

Reactant: C=CCCOC(C)CC
Product: C=CC=C.CCC(C)O
Barrier: 67.0 ± 0.4 kcal/mol
Reaction energy: +11.4 ± 0.4 kcal/mol

Reactant: C=CCCOC(C)CC
Product: C/C=C/C.C=CCCO
Barrier: 71.0 ± 0.4 kcal/mol
Reaction energy: +15.3 ± 0.4 kcal/mol

Reactant: C=CCCOC(C)CC
Product: C/C=C\C.C=CCCO
Barrier: 71.7 ± 0.4 kcal/mol
Reaction energy: +16.4 ± 0.4 kcal/mol

Reactant: C=CCCOC(C)CC
Product: CCC(C)OCC1CC1
Barrier: 74.9 ± 0.4 kcal/mol
Reaction energy: +6.0 ± 0.4 kcal/mol

Reactant: C=CCCOC(C)CC
Product: C=C.C=CCC.CC=O
Barrier: 97.6 ± 0.4 kcal/mol
Reaction energy: +31.1 ± 0.4 kcal/mol

Reactant: C=CCCOC(C)CC
Product: C.C=CCCO/C=C/C
Barrier: 115.4 ± 0.4 kcal/mol
Reaction energy: +18.7 ± 0.4 kcal/mol

Reactant: O=NOC#CC(=O)C1=CC1
Product: O=C=C(N=O)C(=O)C1=CC1
Barrier: 6.0 ± 0.9 kcal/mol
Reaction energy: -43.8 ± 0.7 kcal/mol